Computed barriers and reaction energies (gas phase, no zero-point energy; products apart)

C[CH2:1][O:2][C:3](C)(Cl)/N=[N:4]/C=N → C/[C:3](Cl)=N\[NH:4]C=N.C[CH:1]=[O:2] (loss of acetaldehyde): broken C1–H5, O2–C3; formed N4–H5; activation energy 50.2 ± 2.1 kcal/mol   ΔE 1.1 ± 0.7 kcal/mol

CCOC(C)(Cl)/N=[N:1]/[CH:2]=[NH:3] → CCOC(C)(Cl)N=[NH:1].[CH:2]#[N:3] (loss of hydrogen cyanide): broken N1–C2, N3–H4; formed N1–H4; activation energy 55.6 ± 0.8 kcal/mol   ΔE 10.4 ± 0.7 kcal/mol

* * *

ClCC[C:1]1(Cl)N=C[CH2:2]1 → ClCC/[C:1](Cl)=N\C=[CH2:2] (ring opening): broken C1–C2; activation energy 35.5 ± 0.6 kcal/mol   ΔE -5.5 ± 0.6 kcal/mol

ClCC[C:1]1([Cl:2])C[CH:3]=N1 → ClCC[C:1]1=N[CH:3]([Cl:2])C1 ([1,3] shift of a group): broken C1–Cl2; formed Cl2–C3; activation energy 53.9 ± 0.6 kcal/mol   ΔE -2.4 ± 0.6 kcal/mol

ClC[CH2:1][C:2]1([Cl:3])CC=N1 → ClC/[CH:1]=[C:2]1/CC=N1.[ClH:3] (loss of hydrogen chloride): broken C1–H4, C2–Cl3; formed Cl3–H4; activation energy 61.9 ± 0.6 kcal/mol   ΔE 20.1 ± 0.6 kcal/mol

Cl[CH2:1][CH2:2][C:3]1(Cl)C[CH:4]=N1 → Cl[C:3]1=N[CH2:4]C1.Cl[CH:1]=[CH2:2] (fragmentation): broken C1–H5, C2–C3; formed C4–H5; activation energy 62.0 ± 0.6 kcal/mol   ΔE 25.8 ± 0.6 kcal/mol

ClC1([CH2:3][CH2:2][Cl:1])CC=N1 → ClC1([CH:3]=[CH2:2])CC=N1.[ClH:1] (loss of hydrogen chloride): broken Cl1–C2, C3–H4; formed Cl1–H4; activation energy 62.2 ± 0.6 kcal/mol   ΔE 20.4 ± 0.6 kcal/mol